Calculated reactions (electronic energies, gas phase; closed-shell steps only)

CC(C)=C(S)C(CO)CS
→ C=O.CC(C)/C(S)=C/CS: barrier 190 ± 3 kJ/mol  (loss of formaldehyde)
→ CC1(C)SC[C@H](CO)[C@H]1S: barrier 241 ± 3 kJ/mol
→ CC1(C)OC[C@H](CS)[C@H]1S: barrier 287 ± 3 kJ/mol
→ C=S.CC(C)=C(S)CCO: barrier 339 ± 3 kJ/mol


CC(C)CC=S
→ C=CC.C=CS: barrier 210 ± 2 kJ/mol  (loss of propene)
→ C=C(C)CCS: barrier 223 ± 2 kJ/mol
→ CC(C)/C=C/S: barrier 226 ± 2 kJ/mol
→ CC(C)C1CS1: barrier 284 ± 9 kJ/mol
→ C[C@@H]1C[C@H](S)C1: barrier 299 ± 2 kJ/mol


CCOC1CCCCN1
→ CCNCCCCC=O: barrier 331 ± 3 kJ/mol
→ C1CCNCC1.CC=O: barrier 400 ± 9 kJ/mol  (loss of acetaldehyde)
→ CCCC/N=C/OCC: barrier 446 ± 3 kJ/mol
→ C=NC(CCC)OCC: barrier 460 ± 3 kJ/mol